Retro-[4+2] cycloaddition, calculated reaction energy (gas phase, no zero-point energy; products apart; closed-shell steps only; machine-learned potential)

reaction energy in kcal/mol
CC1=C(O)OCCC1 → C=C.C=C(C)C(=O)O: 12.0 ± 0.3
C[C@@]1(O)NC(O)=C[C@@H](O)O1 → CC(=O)O.N=C(O)/C=C/O: -1.9 ± 0.7
O=C1ON=C2CC2S1 → O=C=S.O=NC1=CC1: 34.1 ± 0.6
O=C=C1CC=COC1 → C=C=C=O.C=CC=O: 42.4 ± 0.4
CC1(C)C(=O)OCN=C1CF → C=NC(CF)=C(C)C.O=C=O: 5.7 ± 0.8
Cn1occon1C → C/N=N/C.O=CC=O: -47.1 ± 0.6
CC1NCCN=C1Cl → C=N.C=N/C(Cl)=C/C: 38.6 ± 0.6
C=C1CC2NCC2=NO1 → C=C=C.O=NC1=CNC1: 57.8 ± 0.7
CC1(N)CCC(O)=CO1 → C=C(C)N.C=C(O)C=O: 22.8 ± 0.6
NC1C=NCOC1=O → C=N/C=C/N.O=C=O: -1.9 ± 0.6
CC1=C(C)OCOC1 → C=C(C)C(C)=O.C=O: 14.7 ± 0.3
CC1=COC(=O)SC1 → C=C(C)C=O.O=C=S: -0.1 ± 0.6